Calculated reaction energies (electronic energies, gas phase; products in contact; ±1.4 kJ/mol)

**C=C(C#CC)CC[O-]**

| product | reaction energy (kJ/mol) | kind |
|---|---|---|
| C=C1[C-]=C(C)OCC1 | -37 | ring closure (ring of 6) |
| C=C1CCO/C1=[C-]\C | 7 | ring closure (ring of 5) |
| [CH-]=C(C#CC)CCO | 43 | [1,5] hydrogen shift |
| C=C(/[C-]=C/C)CC=O | -36 | [1,5] hydrogen shift |
| C=C(C#CC)[CH-]CO | 6 | [1,3] hydrogen shift |
| C1CO1.C=C=C=[C-]C | 208 |  |